Calculated relative energies of isomers, kJ/mol (gas phase, no zero-point energy; best shapes found)

| isomer | energy |
|---|---|
| COC[C@H]1CC=C[C@@H]1F | 0 |
| CO[C@H]1C[C@H]2C[C@@]2(F)C1 | 29 ± 3 |
| C=CC/C(F)=C/COC | 78 ± 3 |
| COCC1CC(C)=C1F | 87 ± 3 |
| COC[C@H]1C=C[C@]1(C)F | 92 ± 3 |
| COC[C@H]1C[C@H]2C[C@@]12F | 134 ± 3 |
| COCC(C)C1(F)C=C1 | 179 ± 3 |

| isomer | energy |
|---|---|
| O=C(Br)C1=NCCC1=O | 0 |
| O=C(Br)C1=COCC=N1 | 52 ± 3 |
| O=C(Br)C1=NC=CC1O | 58 ± 3 |
| C=N/C(=C\C=O)C(=O)Br | 88 ± 3 |
| O=C(Br)C1=NC[C@H]2O[C@@H]12 | 103 ± 3 |
| [O-]/C(Br)=C1/[NH+]=C[C@H]2O[C@@H]12 | 137 ± 3 |

| isomer | energy |
|---|---|
| OC1(CS)CCSC1 | 0 |
| CCSCC(=O)CS | 30 ± 2 |
| C[C@H]1SC[C@]1(O)CS | 52 ± 2 |
| CCSCC1(O)CS1 | 64 ± 2 |
| CCSC/C(O)=C\S | 64 ± 2 |

| isomer | energy |
|---|---|
| C=C(O)C(=C)[SiH2]C | 0 |
| C/[SiH]=C(\C)C(C)=O | 10 ± 9 |
| C=[SiH]/C(C)=C(\C)O | 64 ± 9 |
| C=C([SiH-]C)C(C)=[OH+] | 170 ± 9 |

| isomer | energy |
|---|---|
| C/C=N/C(F)=C(\C)O | 0 |
| C[C@H]1N=C(F)[C@]1(C)O | 32 ± 2 |
| C[C@H]1N[C@]2(F)O[C@]12C | 105 ± 2 |

| isomer | energy |
|---|---|
| CS/N=C/C(C)Cl | 0 |
| CSN1CCC1Cl | 54 ± 2 |
| CSN1CC(Cl)C1 | 73 ± 2 |
| CSN1CC1CCl | 87 ± 2 |

| isomer | energy |
|---|---|
| C[C@]1([SiH2]O)C[C@H]1C#N | 0 |
| C[C@]12C[C@H]1C(=N)O[SiH2]2 | 10 ± 2 |
| CC1([SiH2]OC#N)CC1 | 82 ± 2 |
| C[C@]12CC(=N)O[Si@H]1C2 | 141 ± 2 |
| C[C@]12C[C@H]1C(=[NH2+])O[SiH-]2 | 143 ± 2 |
| CC12CC1=C(N)O[SiH2]2 | 164 ± 2 |
| C[C@@]12[SiH2]O[C@@]3(N)[C@H]1[C@H]32 | 164 ± 3 |

| isomer | energy |
|---|---|
| C/C=C/C(=N\C)OC | 0 |
| C=N/C(=C\CC)OC | 41 ± 2 |
| C=C/C=C(/NC)OC | 46 ± 2 |
| [CH2-]/[NH+]=C(\C=C\C)OC | 175 ± 2 |

| isomer | energy |
|---|---|
| CC(=N)C(C)(C)CC(C)=O | 0 |
| C=C1CC(C)(C)C(C)NO1 | 183 ± 3 |
| C=C(C)ONC(C)C(=C)C | 248 ± 3 |

| isomer | energy |
|---|---|
| CC1=CC1C(=N)CN | 0 |
| CC1=C[C@H]1[C@H](N)C=N | 17 ± 2 |
| CC1(C(N)C=N)C=C1 | 36 ± 2 |
| CC1=C[C@H]1[C@@H]1N[C@@H]1N | 76 ± 2 |